Lowest calculated barriers found (electronic energies, gas phase; ±3 kJ/mol)

reaction, barrier, reaction energy (kJ/mol)
C=C=NN1SCC1C#N -> C=C1N=C=CCS/N=N\1 | 139 | 32